Retro-[4+2] cycloaddition, calculated (gas phase, no zero-point energy; products apart; closed-shell steps only)

(barrier, reaction energy; kcal/mol)
- C=C=C1CCN=CO1 → C=C=C=C.C=NC=O: 59 ± 1, 40 ± 1
- CC1CNCC=C1N → C=C/C(N)=C/C.C=N: 54 ± 1, 34 ± 1
- C/N=C1\SCOC(C)=C1C=O → C=S.CN=C=C(C=O)C(C)=O: 48 ± 1, 35 ± 1
- NC1C=NOC/C1=N\O → C=C=NO.N/C=C\N=O: 70 ± 1, 48 ± 1
- CC[C@]1(C)CN=C[C@@H](C)C1 → C=C(C)CC.C=N/C=C/C: 66 ± 1, 42 ± 1
- NC1=C=C([SiH3])NCC1 → C=C(N)C#C[SiH3].C=N: 40 ± 1, 11 ± 1
- CCCC1=NOC/C(=C\N)O1 → C=C=CN.CCCC(=O)N=O: 74 ± 2, 51 ± 2
- CC1=C=CCC(C=N)O1 → C=CC#CC.N=CC=O: 33 ± 1, 3 ± 1
- CC12CN1CC=CO2 → C=CC=O.CC1=NC1: 40 ± 1, 27 ± 1
- FC1=C2OCC2N=NC1 → C=C(F)C1=CCO1.N#N: 10 ± 1, -46 ± 1